[R][SiH2]Cl with hydroxyborane: calculated barriers for 19 substituents R (gas phase, no zero-point energy; reactants and products apart; lowest routes found; machine-learned potential, ±0.5 kcal/mol)

R = cyclobutyl: BO.Cl[SiH2]C1CCC1 → BO[SiH](Cl)C1CCC1.[H][H]

| R | barrier (kcal/mol) | reaction energy (kcal/mol) |
|---|---|---|
| isopropenyl | 39 | -20 |
| bromo | 39 | -20 |
| ethyl | 38 | -20 |
| 2-thienyl | 43 | -20 |
| cyclopropyl | 36 | -21 |
| acetoxy | 40 | -21 |
| dimethylamino | 36 | -20 |
| trimethylsilyl | 40 | -18 |
| vinyl | 39 | -20 |
| 2-furyl | 36 | -20 |
| cyano | 39 | -19 |
| 4-cyanophenyl | 38 | -20 |
| cyclobutyl | 40 | -20 |
| 4-aminophenyl | 38 | -20 |
| H | 40 | -19 |
| fluoro | 36 | -22 |
| difluoromethyl | 38 | -19 |
| cyanomethyl | 40 | -20 |
| silyl | 39 | -18 |